Isomers by computed energy, kcal/mol (gas phase, electronic energies; best shapes found; from a machine-learned potential, ±0.4 kcal/mol)

isomer,energy
CC[SiH](F)C#N,0.0
C/C=C1\N[SiH]1F,38.1
C/C=[Si](/F)C=N,56.4
C[C@H]1C(=N)[Si@@H]1F,57.8